Hydrogen transfer between molecules: 6 computed examples (electronic energies, gas phase; relative to the pair in contact; products in contact; machine-learned potential)

(barrier, reaction energy; kcal/mol)
C#Cc1cccs1.[O-]O | C#Cc1c[c-]cs1.OO | 2.0 ± 0.6 | -0.5 ± 0.7
C#CCC.[OH-] | C#C[CH-]C.O | 3.0 ± 0.2 | -3.2 ± 0.2
C#CP(C)C.C=C[O-] | C=CO.[C-]#CP(C)C | 3.8 ± 0.6 | 2.7 ± 0.6
C#CCC(C)=O.C=C[O-] | C#C/C=C(/C)[O-].C=CO | 5.2 ± 0.4 | -2.7 ± 0.4
C#CCN.[CH2-]C#N | C#C[CH-]N.CC#N | 12.2 ± 0.5 | -0.5 ± 0.5
C#CC=C.[CH2-]C#N | C#C[C-]=C.CC#N | 14.3 ± 0.5 | 8.4 ± 0.5